Loss of acetaldehyde, calculated barrier and reaction energy (gas phase, electronic energies; products apart; closed-shell steps only; from a machine-learned potential)

(barrier, reaction energy; kJ/mol)
OC(=S)C1(F)CCOO1 | CC=O.O=C(F)C(O)=S | 149 ± 3 | -206 ± 3
BCC(C)(CC)C(C)=O | BCC(=C)CC.CC=O | 352 ± 3 | +117 ± 3
CCON(C)C(C)O | CC=O.CNC(C)O | 240 ± 9 | -92 ± 2
C=CCCCC(C)O | C=CCCC.CC=O | 374 ± 1 | +55 ± 1
C=C([SiH2]Cl)C(=O)C(C)O | CC(=C=O)[SiH2]Cl.CC=O | 241 ± 3 | +57 ± 3
CP[C@@]1(C)NN1[C@@H](C)O | CC=O.CPC1(C)NN1 | 195 ± 3 | +57 ± 3
C=C=NC(C)OC | CC=O.CCC#N | 309 ± 2 | -103 ± 2
C=CO/C(C)=C(/C)N=C | C=C=C(C)N=C.CC=O | 262 ± 3 | +84 ± 3
CSP/C=C(\C)[C@@H](C)[C@@H](C)O | CC/C(C)=C/PSC.CC=O | 371 ± 3 | +55 ± 3
CCON(C)C(C)O | CC=O.CCONC | 191 ± 2 | +75 ± 2
CCO/C(=N/N)C(=O)C(Cl)Cl | CC=O.N[NH+]=C=C([O-])C(Cl)Cl | 366 ± 3 | +198 ± 3